Isomers, calculated energies in kcal/mol (gas phase, no zero-point energy; best shapes found; machine-learned potential, ±0.5 kcal/mol)

isomer,energy
CC1CCC(=O)S1,0.0
O=C1CCCCS1,5.0
C=CCCC(=O)S,22.9
C=CCCC(O)=S,25.3
O=CCCCC=S,32.5
O=C=CCCCS,34.0